Computed activation energies (gas phase, electronic energies; relative to separate molecules; closed-shell steps only)

reaction, barrier (eV)
CBO/C(NC)=C(/Br)C=C=S>>C/[NH+]=C1\O[BH-](C)C(=S)C=C1Br  0.67 ± 0.09
CBO/C(NC)=C(/Br)C=C=S>>CBSc1cc(Br)c(NC)o1  1.20 ± 0.03
CBO/C(NC)=C(/Br)C=C=S>>CNC(=O)/C(Br)=C/C1=[S+][BH-]1C  2.04 ± 0.03
CBO/C(NC)=C(/Br)C=C=S>>CBO.CN=C=C(Br)C=C=S  2.92 ± 0.03
C#CC(O)O.CC1(CO)BC1>>C=C(OCC1(C)BC1)C(O)O  1.96 ± 0.03
C#CC(O)O.CC1(CO)BC1>>CC1(CO/C=C/C(O)O)BC1  2.01 ± 0.03
C#CC(O)O.CC1(CO)BC1>>CC1(CO/C=C\C(O)O)BC1  3.08 ± 0.03
C#CC(O)O.CC1(CO)BC1>>C=C(C(O)O)[C@H]1B[C@]1(C)CO  3.09 ± 0.03
CC1=CCC(C)(C)CC1F>>CC1=CCC(C)(C)C=C1.F  2.45 ± 0.03
CC1=CCC(C)(C)CC1F>>C=C(C)C.C=C/C(C)=C/F  3.04 ± 0.03
CC1=CCC(C)(C)CC1F>>C=C[C@H](C)[C@@H](F)CC(=C)C  3.37 ± 0.03
CC1=CCC(C)(C)CC1F>>CC(/C=C/C(C)(C)C)=C\F  4.34 ± 0.09
CC1=CCC(C)(C)CC1F>>CC(/C=C\C(C)(C)C)=C\F  4.61 ± 0.09
N#C/C(=C/N)C1=NCC1>>N#C/C(C=N)=C1\CCN1  0.50 ± 0.03
N#C/C(=C/N)C1=NCC1>>C=NC(=C)/C(C#N)=C\N  1.95 ± 0.03
N#C/C(=C/N)C1=NCC1>>C=C.N#CC(C#N)=CN  2.51 ± 0.09
N#C/C(=C/N)C1=NCC1>>CCN=C=C(C#N)C=N  3.00 ± 0.03
N#C/C(=C/N)C1=NCC1>>N#C/C(CN)=C1\CC=N1  3.92 ± 0.03
CC1=C(N)CSC1(N)O>>C/C(C(N)=O)=C(\N)CS  1.19 ± 0.03
CC1=C(N)CSC1(N)O>>C/C(=C(/N)O)C1(N)CS1  1.53 ± 0.03
CC1=C(N)CSC1(N)O>>CC1=C(N)CSC1=O.N  1.65 ± 0.03
CC1=C(N)CSC1(N)O>>CC1=C(N)CSC1=N.O  1.85 ± 0.03
CC1=C(N)CSC1(N)O>>Cc1c(N)csc1N.O  2.12 ± 0.03
CC1CSC1=N.COC=C=O>>CO/C=C(\O)NC1=C(C)CS1  1.10 ± 0.03
CC1CSC1=N.COC=C=O>>COC#CO[C@]1(N)SC[C@H]1C  1.53 ± 0.03
CC1CSC1=N.COC=C=O>>COCC(=O)NC1=C(C)CS1  1.71 ± 0.03